Lowest calculated barriers found (electronic energies, gas phase; products apart; from a machine-learned potential, ±2 kJ/mol)

reaction, barrier, reaction energy (kJ/mol)
C=C(C=O)CCS>>O/C=C1/CCSC1,168,-25
C=C(C=O)CCS>>C=C(C)C=O.C=S,176,109
C=C(C=O)CCS>>C=C1CCSC1O,193,-22
C=C(C=O)CCS>>O=CC1CCSC1,221,-59
C=C(C=O)CCS>>C=CC(=C)C=O.S,314,84